Easiest calculated reactions found for ClC1C=CCC1, by partner (gas phase, electronic energies; relative to separate molecules; closed-shell steps only; from a machine-learned potential, ±0.6 kcal/mol)

| partner | products | barrier (kcal/mol) | reaction energy (kcal/mol) |
|---|---|---|---|
| nitrone | CN1C[C@@H]2[C@@H](CC[C@H]2Cl)O1 | 10.5 | -33.6 |
| cyclopentadiene | Cl[C@H]1CC[C@H]2[C@@H]1[C@H]1C=C[C@@H]2C1 | 17.2 | -27.1 |
| 1-methoxybutadiene | CO[C@H]1C=CC[C@@H]2CC[C@H](Cl)[C@@H]21 | 25.9 | -36.7 |
| hydrogen bromide | Cl[C@H]1CC[C@H](Br)C1 | 30.2 | -19.4 |
| acetic acid | CC(=O)O[C@H]1CCC[C@@H]1Cl | 33.9 | -14.4 |
| methyl vinyl ether | CO[C@H](C)[C@H]1C=CC[C@@H]1Cl | 39.1 | -21.8 |
| hydrazine | NN[C@H]1CC[C@H](Cl)C1 | 43.6 | -20.1 |
| hydroxylamine | NO[C@H]1CC[C@H](Cl)C1 | 46.9 | -16.9 |
| methanethiol | CS[C@H]1CCC[C@@H]1Cl | 48.8 | -22.2 |
| methanol | CO[C@H]1CC[C@@H](Cl)C1 | 53.3 | -15.4 |